Isomers, calculated energies in kcal/mol (gas phase, no zero-point energy; best shapes found; from a machine-learned potential, ±0.6 kcal/mol)

CC(=O)S/C(C)=C/Br ≈ CC(=S)/C(Br)=C(/C)O < CC(=O)C(Br)C(C)=S < CC(=S)/C(Br)=C(\C)O < CC1=C(Br)C(C)(O)S1
0, 0, 4, 7, 10

---

C[C@@H]1C[C@@H](Cl)NC1=O ≈ O=C1CCCC(Cl)N1 < C[C@@H]1C[C@@H](Cl)N=C1O < CCCC(Cl)N=C=O < CC[C@@H]1C(O)=N[C@@H]1Cl
0, 0, 13, 16, 38

---

C=N[C@@H]1CC[C@@H]([C@@H](C)N)C1 < CNC1(C(C)N)CC=CC1 < C=CCC/C(=N/C)C(C)N ≈ C[C@@H](N)[C@]12CC[C@H](C1)N2C
0, 3, 16, 16

---

CC1(C)O[C@H](O)C[C@H]1F < CC(C)(F)C(O)CC=O < CC(C)(F)[C@@H]1C[C@@H](O)O1
0, 6, 16